Calculated relative energies of isomers, kcal/mol (gas phase, electronic energies; best shapes found)

| isomer | energy |
|---|---|
| CC(=O)CN | 0.0 |
| CC(O)C=N | 7.6 ± 0.4 |
| C/C(O)=C\N | 11.6 ± 0.3 |
| CC(O)[C]N | 41.4 ± 0.4 |

| isomer | energy |
|---|---|
| CC1=CC(=S)CCC1C | 0.0 |
| CC1=CC(=S)[C@H](C)[C@@H]1C | 0.8 ± 0.6 |
| CC1=C[C@]2(S)C[C@@H]2[C@@H]1C | 18.7 ± 0.6 |

| isomer | energy |
|---|---|
| N#CC/C(O)=C/c1ccco1 | 0.0 |
| N#CCC(=O)/C=C1\CC=CO1 | 6.2 ± 0.8 |
| N#CCC(=O)C=C=C/C=C\O | 30.9 ± 0.8 |
| N#CCC(O)=C=C1CC=CO1 | 37.4 ± 0.8 |

| isomer | energy |
|---|---|
| C1S[C@H]1[C@H]1CNS1 | 0.0 |
| C=C(S)C1CNS1 | 1.2 ± 0.5 |
| S=[NH+]C/C=C/C[S-] | 23.9 ± 2.1 |